Loss of methane, calculated (gas phase, electronic energies; products apart; closed-shell steps only; from a machine-learned potential, ±0.6 kcal/mol)

(reaction energy, barrier; kcal/mol)
CCOC(C)(C)CC(=N)CO | C.C=C(CC(=N)CO)OCC | +21 | 116
CC(O)CC(=O)N/C=C/N | C.N/C=C/NC(=O)CC=O | +15 | 90
CN/C(N)=N/C(C)C | C.C/C=N\C(=N)NC | +18 | 67
C[C@H](O)N1C[C@]1(C)Cl | C.CC1(Cl)CN1C=O | +6 | 91
C=C(Cl)C(C)(O)N(C)[SiH3] | C.C=C(Cl)C(=O)N(C)[SiH3] | -3 | 78
CO[C@H](C(C)=O)[C@H](C)SC | C.COC(=C=O)C(C)SC | +35 | 94
C[SiH2]C#CCN | C.NC=C=C=[SiH2] | +50 | 88